Substituent effects on [R]C1=CC(=O)NC1=O with formonitrile oxide ([3+2] cycloaddition), calculated (gas phase, no zero-point energy; relative to separate molecules; lowest routes found; from a machine-learned potential, ±0.9 kcal/mol)

R = fluoromethyl: C#[N+][O-].O=C1C=C(CF)C(=O)N1 → O=C1NC(=O)[C@]2(CF)C=NO[C@H]12

| R | barrier (kcal/mol) | reaction energy (kcal/mol) |
|---|---|---|
| methylsulfonyl | 6.5 | -42.0 |
| H | 9.6 | -42.4 |
| 2-hydroxyethyl | 9.9 | -40.7 |
| fluoromethyl | 11.5 | -41.5 |
| carboxymethyl | 11.7 | -42.8 |
| ethynyl | 11.9 | -37.0 |
| ethyl | 12.0 | -40.3 |
| 4-aminophenyl | 12.8 | -36.9 |
| cyclopropyl | 13.2 | -38.5 |
| fluoro | 13.6 | -40.5 |
| 2-thienyl | 13.8 | -35.4 |
| acetoxy | 13.9 | -42.4 |